Calculated reactions, lowest barriers found (gas phase, no zero-point energy; reactants and products apart; from a machine-learned potential)

Start: C=CC(=C)OC.O=[N+]([O-])OCCCl
- C=CC1(OC)CON(OCCCl)O1: barrier 29 ± 1 kcal/mol, ΔE -7 ± 1 kcal/mol  ([3+2] cycloaddition)
- C=C(OC)C1CON(OCCCl)O1: barrier 30 ± 1 kcal/mol, ΔE -7 ± 1 kcal/mol  ([3+2] cycloaddition)

Start: C=CC(=C)OC.O=[N+]([O-])OCCO
- C=C(OC)C1CON(OCCO)O1: barrier 27 ± 1 kcal/mol, ΔE -7 ± 1 kcal/mol  ([3+2] cycloaddition)
- C=CC1(OC)CON(OCCO)O1: barrier 35 ± 1 kcal/mol, ΔE -4 ± 1 kcal/mol  ([3+2] cycloaddition)
- C=CC1(OC)CO1.O=NOCCO: barrier 60 ± 2 kcal/mol, ΔE -10 ± 1 kcal/mol